Easiest reactions found, calculated (gas phase, electronic energies; relative to separate molecules; products apart, ions in contact; closed-shell steps only; from a machine-learned potential)

CC(=O)NOCOC(=O)F
  CC(=N)O.O=COC(=O)F   barrier 213 ± 3 kJ/mol   ΔE -100 ± 3 kJ/mol
  C=C(O)NOCOC(=O)F   barrier 304 ± 3 kJ/mol   ΔE +88 ± 3 kJ/mol  ([1,3] hydrogen shift)
CCCCSN.S=CC1=CC1
  CCCC[S+]=N.[S-]C=C1CC1   barrier 128 ± 9 kJ/mol   ΔE +51 ± 9 kJ/mol  (hydrogen transfer between molecules)
  CC[C@H](CSN)[C@H]1C/C1=C/S   barrier 173 ± 3 kJ/mol   ΔE -147 ± 3 kJ/mol  (addition)
C#CCC(=O)S.CSC(C)(O)Cl
  C#CC[C@](O)(S)O[C@](C)(Cl)SC   barrier 181 ± 4 kJ/mol   ΔE +21 ± 4 kJ/mol  (addition)
  C=C(CC(=O)S)OC(C)(Cl)SC   barrier 214 ± 4 kJ/mol   ΔE -112 ± 4 kJ/mol  (addition)
  CSC(C)(Cl)O/C=C\CC(=O)S   barrier 292 ± 4 kJ/mol   ΔE -127 ± 4 kJ/mol  (addition)